Calculated start, saddle point and product (gas phase, no zero-point energy; machine-learned potential, ±2 kJ/mol)

O=C(F)N1CCNC1 → C=NCC/N=C(\O)F

Reactant (Å):
O -2.424 -0.431 1.623
C -1.687 -0.904 0.813
F -1.851 -2.173 0.366
N -0.631 -0.343 0.219
C -0.220 1.023 0.513
C 0.925 1.207 -0.490
N 1.460 -0.136 -0.733
C 0.288 -0.984 -0.739
H 0.118 1.105 1.546
H -1.044 1.716 0.362
H 1.703 1.875 -0.134
H 0.540 1.597 -1.432
H 2.044 -0.400 0.052
H -0.161 -0.991 -1.732
H 0.521 -2.002 -0.443

Transition state (Å), 174 kJ/mol above it:
O -0.429 -0.945 1.738
C -1.267 -0.935 0.812
F -1.990 -2.072 0.669
N -1.537 -0.032 -0.091
C -0.817 1.186 0.167
C 0.647 1.147 -0.375
N 1.152 -0.179 -0.081
C 1.010 -1.120 -0.935
H -0.756 1.409 1.235
H -1.308 2.014 -0.341
H 1.265 1.897 0.111
H 0.671 1.282 -1.455
H 1.014 -0.469 0.916
H 0.820 -0.879 -1.971
H 1.106 -2.144 -0.607

Product (Å), at 108 kJ/mol:
O -0.667 -1.248 1.638
C -1.649 -0.875 0.826
F -2.602 -1.792 0.845
N -1.804 0.149 0.114
C -0.814 1.208 0.239
C 0.430 0.970 -0.599
N 1.139 -0.205 -0.101
C 1.782 -0.911 -0.933
H -0.509 1.347 1.282
H -1.284 2.133 -0.092
H 1.091 1.832 -0.491
H 0.171 0.858 -1.655
H 0.162 -0.844 1.299
H 1.827 -0.672 -1.997
H 2.310 -1.790 -0.582

Changing bonds at start, saddle and product (Å; atoms numbered as listed): N4–C8 1.47, 2.90, 3.88; N7–H13 1.01, 1.05, 1.82; O1–H13 4.74, 1.73, 0.98